Computed reactions, easiest found (gas phase, electronic energies; products apart; closed-shell steps only; ±0.6 kcal/mol)

C#CC(O)C1(N)CC1

| product | barrier (kcal/mol) | reaction energy (kcal/mol) |
|---|---|---|
| C=C=CO.N=C1CC1 | 61.4 | 33.6 |
| C#C.NC1(C=O)CC1 | 76.6 | 12.8 |
| C=C1OC1C1(N)CC1 | 77.2 | 1.5 |
| C=C1NC2(CC2)C1O | 79.6 | -6.1 |
| C#CC(O)C(=N)CC | 87.4 | -11.2 |